Loss of hydrogen sulfide, calculated reaction energy and barrier (electronic energies, gas phase; products apart; closed-shell steps only)

(reaction energy, barrier; eV)
CO/C(O)=C(\C)C(S)(Br)C#N | COC(=O)/C(C)=C(\Br)C#N.S | -0.34 ± 0.03 | 1.09 ± 0.04
O=C=CP(O)S | O=C=CP=O.S | 0.90 ± 0.02 | 1.63 ± 0.02
C=C/C(SS)=C(N)\C(N)=C\C | C=CC(=S)C(=N)/C(N)=C/C.S | 0.99 ± 0.03 | 1.71 ± 0.03
C=C1C=C(C)[C@](C)([C@H](N)S)C1 | C=C1C=C(C)C(C)(C=N)C1.S | 0.69 ± 0.03 | 1.96 ± 0.03
C=CC(=N)C(C)(O)S | C=CC(=N)C(C)=O.S | 0.49 ± 0.02 | 2.10 ± 0.03
CC(S)(Br)CS | CC(=S)CBr.S | 0.77 ± 0.02 | 2.30 ± 0.02
CNOCC(C)(O)S | C=C(O)CONC.S | 0.75 ± 0.02 | 2.62 ± 0.02
C[C@H]1C[C@@](C)(S)[C@@H]1C | CC1=C(C)C(C)C1.S | 0.94 ± 0.02 | 2.84 ± 0.03
C[C@@H](O)[C@](C)(O)[C@H](C)S | C=C[C@@](C)(O)[C@@H](C)O.S | 1.05 ± 0.03 | 2.90 ± 0.03
CSCOC(C)(S)CO | CSCOC(C)C=O.S | 0.66 ± 0.03 | 2.99 ± 0.03
C=C1CC1(S)OC | C=C1C=C1OC.S | 1.47 ± 0.02 | 3.03 ± 0.09
C[C@H]1C[C@@](C)(S)[C@@H]1C | C=C1C[C@H](C)[C@H]1C.S | 1.05 ± 0.02 | 3.04 ± 0.02